Lowest calculated barriers found (gas phase, no zero-point energy; products apart; closed-shell steps only)

{
  "reactant": "C#COC(=C)OCO",
  "reactions_kcal_mol": [
    {
      "product": "C#COC(C)=O.C=O",
      "barrier": 24.2,
      "reaction_energy": -11.8,
      "error": 0.3,
      "type": "loss of formaldehyde"
    },
    {
      "product": "C=C=O.C=C=O.C=O",
      "barrier": 32.1,
      "reaction_energy": -12.2,
      "error": 0.3
    },
    {
      "product": "C#COCO.C=C=O",
      "barrier": 46.9,
      "reaction_energy": 5.8,
      "error": 0.3,
      "type": "loss of ketene"
    },
    {
      "product": "C#COC(=C)O.C=O",
      "barrier": 47.6,
      "reaction_energy": 13.7,
      "error": 0.3,
      "type": "loss of formaldehyde"
    }
  ]
}

* * *

{
  "reactant": "C/C=C(/C)C=C(O)O",
  "reactions_kcal_mol": [
    {
      "product": "CC/C(C)=C\\C(=O)O",
      "barrier": 21.2,
      "reaction_energy": -24.6,
      "error": 0.3,
      "type": "[1,5] hydrogen shift"
    },
    {
      "product": "C=C/C(C)=C\\C(O)O",
      "barrier": 45.0,
      "reaction_energy": 4.8,
      "error": 0.3,
      "type": "[1,5] hydrogen shift"
    },
    {
      "product": "CC1=CC(O)(O)C1C",
      "barrier": 47.9,
      "reaction_energy": 8.7,
      "error": 0.3,
      "type": "ring closure (ring of 4)"
    },
    {
      "product": "C/C=C(/C)C=C=O.O",
      "barrier": 48.9,
      "reaction_energy": 10.9,
      "error": 0.3,
      "type": "loss of water"
    },
    {
      "product": "CC1C/C1=C\\C(O)O",
      "barrier": 79.8,
      "reaction_energy": 24.4,
      "error": 2.0
    },
    {
      "product": "CC1=CC(O)(O)CC1",
      "barrier": 124.6,
      "reaction_energy": -14.7,
      "error": 2.0
    }
  ]
}

* * *

{
  "reactant": "CCC1(N)SCC=C=C1F",
  "reactions_kcal_mol": [
    {
      "product": "C#C/C(F)=C(/N)CC.C=S",
      "barrier": 27.6,
      "reaction_energy": 20.6,
      "error": 0.8,
      "type": "retro-[4+2] cycloaddition"
    },
    {
      "product": "C=CC#CF.CCC(N)=S",
      "barrier": 44.2,
      "reaction_energy": 19.8,
      "error": 0.7,
      "type": "retro-[4+2] cycloaddition"
    }
  ]
}

* * *

{
  "reactant": "CC/C=C(/CF)OCC",
  "reactions_kcal_mol": [
    {
      "product": "C=C.CCCC(=O)CF",
      "barrier": 44.7,
      "reaction_energy": 5.9,
      "error": 0.6,
      "type": "loss of ethylene"
    },
    {
      "product": "C=C(OCC)C(F)CC",
      "barrier": 63.7,
      "reaction_energy": -6.1,
      "error": 0.7,
      "type": "[1,3] shift of a group"
    },
    {
      "product": "C=C.CC/C=C(\\O)CF",
      "barrier": 64.7,
      "reaction_energy": 15.1,
      "error": 0.6,
      "type": "loss of ethylene"
    },
    {
      "product": "CCC(CC)C(=O)CF",
      "barrier": 75.7,
      "reaction_energy": -19.8,
      "error": 2.1,
      "type": "[1,3] shift of a group"
    },
    {
      "product": "CCC=C=CF.CCO",
      "barrier": 83.4,
      "reaction_energy": 32.7,
      "error": 0.6,
      "type": "loss of ethanol"
    }
  ]
}

* * *

{
  "reactant": "C=C1CCCC1/C(C)=N/C",
  "reactions_kcal_mol": [
    {
      "product": "C=C1CCC/C1=C(\\C)NC",
      "barrier": 60.8,
      "reaction_energy": 0.9,
      "error": 0.7,
      "type": "[1,3] hydrogen shift"
    },
    {
      "product": "C=CC/C(C)=C/C(C)=N/C",
      "barrier": 84.3,
      "reaction_energy": 16.7,
      "error": 2.1
    }
  ]
}

* * *

{
  "reactant": "C=N/C(=C/O)NCOC#CN",
  "reactions_kcal_mol": [
    {
      "product": "C=NC(=CO)N=C.NC=C=O",
      "barrier": 28.4,
      "reaction_energy": -15.7,
      "error": 0.8
    },
    {
      "product": "CN1/C(=N/COC#CN)C1O",
      "barrier": 63.3,
      "reaction_energy": 16.7,
      "error": 0.8
    },
    {
      "product": "C=N/C(=C/O)NCO[C]C=N",
      "barrier": 74.2,
      "reaction_energy": 14.0,
      "error": 0.8,
      "type": "[1,2] hydrogen shift"
    }
  ]
}

* * *

{
  "reactant": "CN1C(=C=N)N=CC1N",
  "reactions_kcal_mol": [
    {
      "product": "Cn1ccnc1C#N.N",
      "barrier": 48.6,
      "reaction_energy": -39.0,
      "error": 0.6,
      "type": "loss of ammonia"
    },
    {
      "product": "C/N=C(C=N)/N=C\\C=N",
      "barrier": 52.4,
      "reaction_energy": -0.4,
      "error": 0.7
    },
    {
      "product": "CN1C(=[NH2+])C[N-]C1=C=N",
      "barrier": 56.4,
      "reaction_energy": 25.0,
      "error": 0.7,
      "type": "[1,2] hydrogen shift"
    },
    {
      "product": "CNC(=C=N)/N=C\\C=N",
      "barrier": 56.8,
      "reaction_energy": 16.6,
      "error": 0.6
    }
  ]
}

* * *

{
  "reactant": "FC1(CCl)CNC=N1",
  "reactions_kcal_mol": [
    {
      "product": "ClCc1c[nH]cn1.F",
      "barrier": 42.5,
      "reaction_energy": -3.2,
      "error": 0.6,
      "type": "loss of hydrogen fluoride"
    },
    {
      "product": "FC1N=C(CCl)CN1",
      "barrier": 48.6,
      "reaction_energy": 4.7,
      "error": 0.6,
      "type": "[1,3] shift of a group"
    },
    {
      "product": "ClCC1=NC=NC1.F",
      "barrier": 57.4,
      "reaction_energy": 12.1,
      "error": 0.6,
      "type": "loss of hydrogen fluoride"
    }
  ]
}